Lowest calculated barriers found (gas phase, no zero-point energy; products apart, ions in contact; machine-learned potential)

C[Si](F)(S)C(=O)CS

| product | barrier (kcal/mol) | reaction energy (kcal/mol) |
|---|---|---|
| C[Si@@](F)(S)[C@]1(O)CS1 | 39 ± 1 | 3 ± 1 |
| C[Si@@](F)(S)[C@@]1(O)CS1 | 40 ± 1 | 5 ± 1 |
| CS.C[Si](F)([S-])C#[O+] | 55 ± 1 | 18 ± 1 |
| C=S.C[SiH](F)S.[C-]#[O+] | 57 ± 1 | 33 ± 1 |
| C=S.C[Si](F)(S)C=O | 59 ± 1 | 36 ± 1 |
| C[Si](F)(S)/C(O)=C\S | 64 ± 1 | 5 ± 1 |
| C[S-].C[Si](F)(S)C#[O+] | 82 ± 1 | 63 ± 2 |

* * *

C=NC(C)C(N)=O

| product | barrier (kcal/mol) | reaction energy (kcal/mol) |
|---|---|---|
| C=NC(C)C(=N)O | 47 ± 1 | 13 ± 1 |
| C/C=N/C.N=C=O | 65 ± 1 | 15 ± 1 |
| C=N/C(C)=C(\N)O | 66 ± 1 | 18 ± 1 |
| CC1=NCOC1N | 67 ± 1 | 8 ± 1 |